Isomers, calculated energies in eV (electronic energies, gas phase; best shapes found; ±0.02 eV)

CC(Cl)(Cl)[C@H]1N[C@H]1C=N < CC(Cl)(Cl)CNC1=NC1 < CC(Cl)(Cl)C1N=C1CN < CC(Cl)(Cl)[C@H]1N[C@]12CN2 < CC(Cl)(Cl)C(N)C1=CN1
0.00, 0.06, 0.18, 0.81, 1.73

---

CC1(CO)CCCCS1 < CSC1(C)CCCOC1 < CSC(C)(C)CCC=O < CCCC(C)(C=O)SC
0.00, 0.42, 0.44, 0.47

---

CC[C@]1(S)CC=C(Cl)[C@@H]1C < CCC(=S)C/C=C(/Cl)CC < C/C=C(/Cl)C(C)C(=S)CC
0.00, 0.53, 0.54

---

C[C@@H]1P[C@@]1(S)[C@H](N)Cl ≈ C[C@H](P)C(=S)[C@H](N)Cl < CC(P)/C(S)=C(/N)Cl
0.00, 0.00, 0.09

---

[C-]#[N+]C(C)CONC < CN1OC[C@H]2N[C@]21C < CNOCC1N=C1C
0.00, 0.01, 0.64

---

COC1=NCC=C1O < COC1=NC=CC1O < COC1=C(O)CC=N1 < C[N+]1=CCC(O)=C1[O-]
0.00, 0.47, 0.60, 0.80

---

C/N=C1/CCOC1 < CNC1=CCOC1 < C=C/C(C[O-])=[NH+]/C
0.00, 0.11, 2.12

---

C=C(CC=C=O)CC1CCC1 < C=C(C=C=CO)CC1CCC1 < C=C(CC)CC(=C)CC#CO < C=C(CC#CO)CC1CCC1 < C=C(/C=C\[C]O)CC1CCC1
0.00, 0.78, 1.00, 1.29, 2.03

---

C=C1O[C@]2(F)[C@@H](C)[C@@H]2N1N < CC1=CC1(F)C/C(O)=N/N < CC(=O)N(N)C1C(C)=C1F < C=C(O)N(N)C1C(C)=C1F < C=C([O-])[NH+](N)C1C(C)=C1F
0.00, 0.03, 0.36, 1.32, 2.05

---

C=C=NC(=C)C(N)=O < C=C1CC(C(=N)O)=N1 < C=C=NC(=C)C(=N)O < C#C/N=C(\C)C(=N)O
0.00, 0.44, 0.52, 0.84